Reactions found by calculation (electronic energies, gas phase; products apart; closed-shell steps only; machine-learned potential, ±0.7 kcal/mol)

reactant: N#C[C@H](S)[C@@:1](CO)([OH:2])[O:3]N
product: N#CC(S)[C:1](CO)=[O:2].N[OH:3]
bonds: broken C1–O3, O2–H4; formed O3–H4
reaction energy: 16.1 kcal/mol
barrier: 51.9 kcal/mol

reactant: N#C[C@H](S)[C@:1](O)([CH2:2]O)[O:3][NH2:4]
product: N#CC(S)/[C:1](O)=[CH:2]\O.[O-:3][NH3+:4]
bonds: broken C1–O3, C2–H5; formed N4–H5
reaction energy: 50.5 kcal/mol
barrier: 53.4 kcal/mol

reactant: NO[C@@](O)(C[OH:3])[C@@H](S)[C:2]#[N:1]
product: NO[C@@]1(O)C[O:3][C:2](=[NH:1])[C@@H]1S
bonds: broken O3–H4; formed N1–H4, C2–O3
reaction energy: -7.1 kcal/mol
barrier: 65.7 kcal/mol

reactant: NO[C@@](O)(CO)[C@H]([C:2]#[N:1])[SH:3]
product: NO[C@@](O)(CO)[C@@H]1[C:2](=[NH:1])[S:3]1
bonds: broken S3–H4; formed N1–H4, C2–S3
reaction energy: 16.6 kcal/mol
barrier: 67.1 kcal/mol

reactant: N#C[C@H](S)[C@:1](ON)([OH:2])[CH2:3]O
product: N#CC(S)/[C:1](ON)=[CH:3]/O.[OH2:2]
bonds: broken C1–O2, C3–H4; formed O2–H4
reaction energy: 19.2 kcal/mol
barrier: 80.5 kcal/mol